Computed reactions, easiest found (electronic energies, gas phase; relative to separate molecules; ±0.8 kcal/mol)

Reactant: C=CC/C=C/N(C)C.CC(=O)O
Product: C=CCC([CH-][NH+](C)C)OC(C)=O
Reaction energy: 34.7 kcal/mol
Barrier: 35.4 kcal/mol